Lowest calculated barriers found (gas phase, electronic energies; reactants and products apart)

reactant: C=C(CC)C1(C)CSN1C
product: C=NSC/C(C)=C(\C)CC
barrier: 1.65 ± 0.03 eV
reaction energy: -0.48 ± 0.03 eV

reactant: C=C(CC)C1(C)CSN1C
product: C=NSC/C(C)=C(/C)CC
barrier: 1.88 ± 0.03 eV
reaction energy: -0.48 ± 0.03 eV

reactant: C=C(CC)C1(C)CSN1C
product: C=NC(C)(CS)C(=C)CC
barrier: 1.96 ± 0.09 eV
reaction energy: -0.51 ± 0.03 eV

* * *

reactant: C/C=C(/O)P.NCC1CC1=O
product: C[C@H](C(=O)P)[C@@]1(O)C[C@H]1CN
barrier: 0.46 ± 0.03 eV
reaction energy: -1.70 ± 0.03 eV

* * *

reactant: C=C(Br)OC(=O)C[SiH3]
product: CC(=O)Br.O=C=C[SiH3]
barrier: 1.84 ± 0.02 eV
reaction energy: 0.12 ± 0.02 eV

reactant: C=C(Br)OC(=O)C[SiH3]
product: C#CBr.O=C(O)C[SiH3]
barrier: 2.58 ± 0.03 eV
reaction energy: 1.33 ± 0.02 eV